Calculated reactions, lowest barriers found (electronic energies, gas phase; relative to the pair in contact; products in contact; machine-learned potential, ±2 kJ/mol)

reaction, reaction energy, barrier (kJ/mol)
COCOCCCl.[BH4-] >> B.CCOCOC.[Cl-]  -23  92
COCOCCCl.[BH4-] >> B.CCCl.COC[O-]  97  191
COCOCCCl.[BH4-] >> B.COC.[O-]CCCl  138  211
COCOCCCl.[BH4-] >> C=CCl.COCO.[BH4-]  69  274